Calculated relative energies of isomers, kcal/mol (gas phase, electronic energies; best shapes found; machine-learned potential, ±0.8 kcal/mol)

C/N=C1\CCNC1 < CNC1=CNCC1 < C=C(CC=N)NC < C[N-]C1=CC[NH2+]C1
0.0, 2.4, 5.4, 45.9

COCCC(=O)C(=O)CCCl < COC/C=C(/O)C(=O)CCCl < COC/C=C1/OC1(O)CCCl
0.0, 6.8, 35.4

CNC#CC(C)(C)N < CN/C=C1/NC1(C)C < C/N=C\[C-]1[NH2+]C1(C)C
0.0, 2.5, 34.3

O=C(CC(F)F)C(=O)CC(F)(F)F < O=C(CC(F)F)/C(O)=C/C(F)(F)F < O=C(CC(F)(F)F)C(=O)C(F)CF < O=C(CC(F)F)C(=O)C(F)(F)CF < OC1(CC(F)F)O/C1=C/C(F)(F)F
0.0, 4.7, 14.1, 22.1, 33.7